Reactions found by calculation (gas phase, no zero-point energy; reactants and products apart; machine-learned potential, ±0.8 kcal/mol)

CC(O)=[C:1]1[CH2:2][CH2:3]1.C[B:4]1[CH:5]=[C:6]1CF → CC(=[OH+])[C:1]12[CH2:2][B-:4]1(C)[CH2:3]2.FC[C:6]#[CH:5] (exchange): broken C2–C3, B4–C5, B4–C6; formed C1–B4, C2–B4, C3–B4; Ea = 39 kcal/mol, ΔE -1 kcal/mol

CB1[CH:3]=[C:4]1CF.C[C:1](O)=C1C[CH2:2]1 → CB1[CH2:3][C@:4]1(CF)[C@@:1](C)(O)C1=[CH:2]C1 (addition): broken C2–H5; formed C1–C4, H5–C3; Ea = 46 kcal/mol, ΔE 7 kcal/mol